Calculated reactions (gas phase, electronic energies; closed-shell steps only; machine-learned potential, ±0.7 kcal/mol)

Reactant: C=C1CCC1(F)C(=N)N
Product: C=C1CCC1(F)C#N.N
Barrier: 67.4 kcal/mol

Reactant: C=C1CCC1(F)C(=N)N
Product: CC1=C(F)CC1.N=C=N
Barrier: 68.9 kcal/mol

Reactant: C=C1CCC1(F)C(=N)N
Product: C=CCCC1(F)NC1=N
Barrier: 91.1 kcal/mol

Reactant: C=C1CCC1(F)C(=N)N
Product: C=C1CCC1F.N=C=N
Barrier: 97.4 kcal/mol

Reactant: C=C1CCC1(F)C(=N)N
Product: C=C1CCC1F.N#CN
Barrier: 103.5 kcal/mol